Easiest reactions found, calculated (gas phase, no zero-point energy; relative to the pair in contact; products in contact; from a machine-learned potential)

Reactions of COCCl.[C-]#N

| product | barrier (eV) | reaction energy (eV) |
|---|---|---|
| COCC#N.[Cl-] | 0.47 ± 0.02 | -1.34 ± 0.02 |
| C=O.CC#N.[Cl-] | 1.02 ± 0.02 | -1.55 ± 0.02 |

* * *

Reactions of C=[NH2+].CC#CCOC

| product | barrier (eV) | reaction energy (eV) |
|---|---|---|
| COC=C=C(C)C[NH3+] | 1.02 ± 0.02 | -0.61 ± 0.02 |
| C=C=C(COC)[NH2+]C | 1.62 ± 0.03 | -0.38 ± 0.02 |

* * *

Reactions of COC[N+](=O)[O-].C[O-]

| product | barrier (eV) | reaction energy (eV) |
|---|---|---|
| CO.COC=[N+]([O-])[O-] | 0.03 ± 0.02 | -0.44 ± 0.02 |
| COCOC.O=N[O-] | 0.69 ± 0.02 | -1.27 ± 0.02 |
| COCN=O.[O-]CO | 1.27 ± 0.09 | -0.69 ± 0.02 |

* * *

Reactions of COCC1CCC1.[Cl-]

| product | barrier (eV) | reaction energy (eV) |
|---|---|---|
| CCl.[O-]CC1CCC1 | 1.82 ± 0.03 | 1.68 ± 0.02 |
| C[O-].ClCC1CCC1 | 2.07 ± 0.02 | 1.84 ± 0.02 |
| [CH2-]CC(CCl)COC | 2.91 ± 0.03 | 2.73 ± 0.02 |
| [CH2-]CCC(Cl)COC | 3.00 ± 0.02 | 2.69 ± 0.02 |
| COC[CH-]CCCCl | 3.40 ± 0.09 | 2.35 ± 0.02 |

* * *

Reactions of COCOC.[Cl-]

| product | barrier (eV) | reaction energy (eV) |
|---|---|---|
| CCl.COC[O-] | 1.70 ± 0.02 | 1.42 ± 0.02 |

* * *

Reactions of COC.O=N[O-]

| product | barrier (eV) | reaction energy (eV) |
|---|---|---|
| CON=O.C[O-] | 1.72 ± 0.02 | 1.49 ± 0.02 |
| COCN=O.[OH-] | 2.83 ± 0.02 | 1.21 ± 0.02 |
| COC[NH+]([O-])[O-] | 2.95 ± 0.02 | 1.37 ± 0.02 |
| CCO.O=N[O-] | 3.34 ± 0.09 | -1.03 ± 0.02 |